[1,2] hydrogen shift, calculated barrier (gas phase, no zero-point energy; closed-shell steps only; from a machine-learned potential, ±0.6 kcal/mol)

(barrier; kcal/mol)
C#C/C(=N\C)C(C)CC>>C#C[C-]([NH+]=C)C(C)CC  69.6
CCC1=C(C)O[BH2-]C1=[SH+]>>CCC1=C(C)OBC1S  11.9
COC1=CCNN=C1>>COC1=CCN=[NH+][CH-]1  66.3
C=C=C(C)N1C=CN1>>C=C=C(C)[N+]1=CC[N-]1  42.3
CSC1(/C=N/O)CCC1>>CSC1(/C=[NH+]/[O-])CCC1  59.2
C=NOC(Cl)(CC)CC>>[CH]NOC(Cl)(CC)CC  80.0